Calculated reactions, lowest barriers found (electronic energies, gas phase; relative to separate molecules; products apart, ions in contact)

reaction, barrier, reaction energy (eV)
CO/N=C1/NS1.Oc1ccoc1>>CON1[C@@H]2C=C(O)[C@@H](O2)[C@]12NS2  0.93 ± 0.04  -0.52 ± 0.04
CO/N=C1/NS1.Oc1ccoc1>>CON(C1=NS1)C1COC=C1O  1.25 ± 0.04  -0.03 ± 0.04
CO/N=C1/NS1.Oc1ccoc1>>CON(C1=NS1)C1CC(O)=CO1  1.34 ± 0.04  -0.19 ± 0.04
C/C=C\OC(C)(S)OC#CCl>>C/C=C\OC(C)=S.O=C=CCl  0.76 ± 0.03  -1.17 ± 0.03
C/C=C\OC(C)(S)OC#CCl>>CC(=S)OC#CCl.CCC=O  1.46 ± 0.03  0.02 ± 0.03
C/C=C\OC(C)(S)OC#CCl>>C/C=C\O.CC(=S)OC#CCl  1.86 ± 0.03  0.38 ± 0.03
C[S+]1COC(O)(CC(F)(F)F)O1>>C[S+](O)COC(=O)CC(F)(F)F  0.94 ± 0.04  -0.29 ± 0.04
C[S+]1COC(O)(CC(F)(F)F)O1>>C=[S+]COC(=O)CC(F)(F)F.O  2.13 ± 0.04  0.03 ± 0.04
C[S+]1COC(O)(CC(F)(F)F)O1>>C[S+](CO)OC(=O)CC(F)(F)F  2.22 ± 0.04  0.02 ± 0.04
C[S+]1COC(O)(CC(F)(F)F)O1>>C[S+](O)COC(O)(F)C=C(F)F  2.59 ± 0.04  1.00 ± 0.04
C[S+]1COC(O)(CC(F)(F)F)O1>>C[S+](O)[CH-]/[O+]=C(\O)CC(F)(F)F  2.64 ± 0.04  1.70 ± 0.04
C[S+]1COC(O)(CC(F)(F)F)O1>>C=[S+]COC(O)(O)CC(F)(F)F  2.82 ± 0.04  0.22 ± 0.04
SC#CC1CNC1>>S=C=CC1CNC1  1.96 ± 0.02  -0.51 ± 0.02
SC#CC1CNC1>>SC1=C=CCNC1  2.15 ± 0.09  -0.11 ± 0.02